Easiest reactions found, calculated (gas phase, no zero-point energy; relative to separate molecules; products apart, ions in contact)

# B.O=C=CCCl
  BO/C=C/CCl   barrier 3.4 ± 0.4 kcal/mol; ΔE -58.3 ± 0.4 kcal/mol  (addition)
  BO[C]CCCl   barrier 32.9 ± 0.5 kcal/mol; ΔE -3.8 ± 0.4 kcal/mol  (addition)
  [BH3-]/[O+]=C/C=C/Cl   barrier 53.8 ± 0.4 kcal/mol; ΔE -20.1 ± 0.4 kcal/mol  (addition)


# O=C=CC(=O)O.[SiH4]
  O=C/C=C(/O)O[SiH3]   barrier 13.7 ± 0.5 kcal/mol; ΔE -27.5 ± 0.5 kcal/mol  (addition)
  O=C(O)/C=C/O[SiH3]   barrier 30.7 ± 0.5 kcal/mol; ΔE -40.6 ± 0.5 kcal/mol  (addition)
  O=CC([SiH3])C(=O)O   barrier 32.5 ± 0.5 kcal/mol; ΔE -25.6 ± 0.5 kcal/mol  (addition)
  O=C=CC(=O)O[SiH3].[H][H]   barrier 45.4 ± 0.5 kcal/mol; ΔE -15.7 ± 0.5 kcal/mol


# CN(C)/C=C\C#N.[SiH4]
  C=CC#N.CN(C)[SiH3]   barrier 45.0 ± 0.6 kcal/mol; ΔE -12.1 ± 0.6 kcal/mol
  CN(C)CC([SiH3])C#N   barrier 49.8 ± 0.6 kcal/mol; ΔE -22.5 ± 0.6 kcal/mol  (addition)
  CN(C)CC=C=N[SiH3]   barrier 49.8 ± 0.6 kcal/mol; ΔE -10.5 ± 0.6 kcal/mol  (addition)
  CN(C)/C=C\C=N\[SiH3]   barrier 54.2 ± 0.6 kcal/mol; ΔE -17.8 ± 0.6 kcal/mol  (addition)
  CN(C)C([SiH3])C=C=N   barrier 63.6 ± 0.6 kcal/mol; ΔE +9.3 ± 0.6 kcal/mol  (addition)
  CN(C)/C=C(/[SiH3])C#N.[H][H]   barrier 65.2 ± 0.6 kcal/mol; ΔE +1.4 ± 0.6 kcal/mol
  CN(/C=C\C#N)C[SiH3].[H][H]   barrier 78.3 ± 0.6 kcal/mol; ΔE +7.6 ± 0.6 kcal/mol


# CN.CN(C)/C=C/[N+](=O)[O-]
  C=[NH2+].CN(C)/C=C/N([O-])O   barrier 46.4 ± 2.1 kcal/mol; ΔE +45.5 ± 2.1 kcal/mol  (hydrogen transfer between molecules)